Ring opening: 6 computed examples (gas phase, no zero-point energy; machine-learned potential)

reaction energy, barrier in kJ/mol
- CC1=C2CC2C(Cl)=N1 → C=C1C=C(Cl)N=C1C: -180 ± 2, 15 ± 2
- O=C1N=C=CNC1=S → N#C/C=[NH+]\C([S-])=C=O: -41 ± 9, 24 ± 9
- CC1=CSNN1 → C/C(=C/[S-])[NH+]=N: 9 ± 2, 72 ± 2
- C=N[C@H](ON)C1=C[C@H](C)O1 → C=NC(ON)C(=O)/C=C/C: -107 ± 3, 103 ± 3
- O=C=NC1NCS1 → O=C=N/C=[NH+]\C[S-]: 89 ± 2, 143 ± 2
- C=C1C(O)=C(O)C1(O)F → C=C=C(O)/C(O)=C(\O)F: 61 ± 3, 200 ± 3